[1,5] hydrogen shift, calculated barrier and reaction energy (electronic energies, gas phase; closed-shell steps only)

(barrier, reaction energy; kcal/mol)
C=CC(=N)/C(=C\C)CN | C=C/C(N)=C(/C=C)CN | 65.8 ± 2.1 | +0.9 ± 0.6
C=CC1=C(C=S)SCC1 | C/C=C1/CCSC1=C=S | 35.1 ± 0.6 | +8.7 ± 0.6
C=C(/N=C/O)/C(C)=C\C | C=C/C(C)=C(C)\N=C\O | 63.5 ± 0.6 | -1.6 ± 0.6
C=C=C(C=C)OCF | C#C/C(=C/C)OCF | 75.2 ± 0.6 | -2.6 ± 0.6
CC1(C(O)=C=C=S)CC1 | CC1(C(=O)C#CS)CC1 | 35.8 ± 0.7 | +2.7 ± 0.6
C/N=N\C=N/[C@H]1CC[C@@H](N)O1 | CN/N=C\N=C1\CCC(N)O1 | 30.1 ± 0.8 | -26.3 ± 0.8
C=CC#CC#N | C=C=C=C=C=N | 98.0 ± 0.4 | +40.3 ± 0.5
C=CC1=C(C)NC1=C | C=C1NC(=C)C1=CC | 40.8 ± 0.6 | -2.8 ± 0.6
C#C/C(F)=C(\CO)CC1=NC1 | C=C=C(F)/C(=C/O)CC1=NC1 | 45.9 ± 0.8 | -3.9 ± 0.8
CCCC1=NC(N)=NCO1 | CC/C=C1/[N-]C([NH3+])=NCO1 | 91.8 ± 0.7 | +46.6 ± 0.7